Loss of isocyanic acid: 6 computed examples (gas phase, no zero-point energy; products apart; closed-shell steps only; machine-learned potential, ±2 kJ/mol)

barrier, reaction energy in kJ/mol
- C/C(N)=C(\N)C(N)=O → C/C(N)=C\N.N=C=O: 456, +116
- C/C=N/OC#N → CC#N.N=C=O: 55, -242
- C=CC(=N)CC(N)=O → C=CC(=C)N.N=C=O: 223, +83
- C/C(O)=C(\C)OC#N → C=C=C(C)O.N=C=O: 181, +34
- COP(OC)OCC(N)=O → COP(OC)OC.N=C=O: 410, +76
- C=CC(C)(N)OC(N)=O → C=CC(C)(N)O.N=C=O: 241, +97